Calculated reaction path (gas phase, no zero-point energy; from a machine-learned potential, ±0.4 kcal/mol)

CC#C/C=C/C=O → CC#CC1C=CO1 (ring closure (ring of 4))

Start (Å)
C 0.61 -0.31 0.70
C 1.25 0.83 0.99
C 2.31 0.86 2.02
O 2.66 -0.11 2.65
C -0.42 -0.42 -0.27
C -1.29 -0.55 -1.10
C -2.35 -0.71 -2.09
H 0.89 -1.20 1.24
H 1.01 1.76 0.48
H 2.78 1.84 2.20
H -3.20 -1.23 -1.66
H -1.99 -1.28 -2.94
H -2.69 0.26 -2.45

Saddle point (Å), 50.5 kcal/mol above the start
C 1.11 -0.11 0.21
C 1.58 1.24 0.44
C 1.97 1.07 1.73
O 1.51 -0.09 2.14
C -0.14 -0.41 -0.38
C -1.23 -0.67 -0.83
C -2.54 -0.97 -1.38
H 1.84 -0.91 0.22
H 1.52 2.10 -0.22
H 2.61 1.66 2.38
H -3.14 -1.48 -0.62
H -2.46 -1.64 -2.24
H -3.06 -0.07 -1.68

Product (Å), +30.4 kcal/mol from the start
C 1.26 -0.17 0.20
C 1.73 1.27 0.22
C 1.84 1.14 1.54
O 1.40 -0.16 1.68
C -0.10 -0.45 -0.24
C -1.22 -0.68 -0.62
C -2.57 -0.96 -1.08
H 1.97 -0.88 -0.21
H 1.90 2.02 -0.52
H 2.14 1.71 2.41
H -3.14 -1.44 -0.29
H -2.56 -1.63 -1.94
H -3.08 -0.04 -1.36

Bond lengths, start to saddle to product (Å; atoms in order): C1–O4 2.84, 1.97, 1.48


CCOCCC(=O)F → C=CC(=O)F.CCO (loss of ethanol)

Start (Å)
C -0.08 0.86 2.40
C 0.02 1.02 0.90
O -0.85 0.07 0.31
C -0.87 0.13 -1.10
C 0.38 -0.49 -1.73
C 0.53 -1.89 -1.24
O -0.09 -2.84 -1.55
F 1.51 -2.00 -0.31
H 0.55 1.60 2.90
H -1.11 1.01 2.73
H 0.25 -0.13 2.70
H -0.28 2.03 0.59
H 1.05 0.86 0.57
H -1.74 -0.44 -1.41
H -0.98 1.16 -1.44
H 1.27 0.09 -1.51
H 0.24 -0.52 -2.81

Saddle point (Å), 56.8 kcal/mol above the start
C 0.88 1.42 2.11
C 0.23 1.41 0.75
O -0.26 0.08 0.48
C -1.02 -0.11 -0.90
C -0.05 -1.01 -1.55
C -0.29 -2.42 -1.59
O 0.24 -3.27 -2.24
F -1.26 -2.80 -0.68
H 1.24 2.42 2.34
H 0.15 1.14 2.87
H 1.72 0.73 2.15
H -0.63 2.08 0.71
H 0.93 1.69 -0.04
H -1.97 -0.53 -0.60
H -1.10 0.88 -1.33
H 0.45 -0.60 -0.11
H 0.53 -0.62 -2.37

Product (Å), +13.1 kcal/mol from the start
C 1.12 1.66 2.72
C 0.45 1.69 1.36
O -0.12 0.43 1.01
C -1.19 -0.47 -1.68
C -0.55 -1.29 -2.51
C -0.69 -2.75 -2.47
O -0.16 -3.54 -3.17
F -1.52 -3.17 -1.48
H 1.51 2.65 2.97
H 0.43 1.34 3.49
H 1.97 0.97 2.71
H -0.39 2.38 1.37
H 1.15 2.02 0.59
H -1.86 -0.84 -0.92
H -1.06 0.60 -1.74
H 0.57 -0.23 1.04
H 0.12 -0.93 -3.28

Bond lengths, start to saddle to product (Å; atoms in order): O3–C4 1.41, 1.58, 3.03; C5–H16 1.09, 1.58, 3.87; O3–H16 2.79, 1.14, 0.96